Substituent effects on [R][SiH2]Cl with methanol, computed (gas phase, electronic energies; relative to separate molecules; lowest routes found; machine-learned potential, ±2 kJ/mol)

R = methoxy: CO.CO[SiH2]Cl → CO[SiH2]OC.Cl

barrier, kJ/mol
CO.FC(F)[SiH2]Cl → CO[SiH2]C(F)F.Cl: 44
CO.CS(=O)[SiH2]Cl → CO[SiH2]S(C)=O.Cl: 48
CO.Cl[SiH2]C1CO1 → CO[SiH2]C1CO1.Cl: 61
CC(=O)O[SiH2]Cl.CO → CO[SiH2]OC(C)=O.Cl: 70
CO.CO[SiH2]Cl → CO[SiH2]OC.Cl: 71